Calculated reactions (gas phase, no zero-point energy; relative to separate molecules; from a machine-learned potential, ±3 kJ/mol)

Reactant: C=C(OC(C)C)SC
Product: C=CC.CSC(C)=O
Barrier: 169 kJ/mol

Reactant: C=C(OC(C)C)SC
Product: C=C(O)SC.C=CC
Barrier: 263 kJ/mol

Reactant: C=C(OC(C)C)SC
Product: C#CSC.CC(C)O
Barrier: 329 kJ/mol

Reactant: C=C(OC(C)C)SC
Product: C#COC(C)C.CS
Barrier: 348 kJ/mol

Reactant: C=C(OC(C)C)SC
Product: CS[C@@]1(C)C[C@H](C)O1
Barrier: 400 kJ/mol

Reactant: C=NSC#CC.CPSCCl
Product: C=NS[C]C(C)(PC)SCCl
Barrier: 217 kJ/mol

Reactant: C=NSC#CC.CPSCCl
Product: CC#CSN(C)P(C)SCCl
Barrier: 225 kJ/mol

Reactant: CC1=CCNN1.N#CC1CN=N1
Product: CC1=NNC[C@@H]1C(=N)[C@H]1CN=N1
Barrier: 115 kJ/mol

Reactant: CC1=CCNN1.N#CC1CN=N1
Product: CC1=NNC[C@@H]1C(=N)[C@@H]1CN=N1
Barrier: 119 kJ/mol

Reactant: CC1=CCNN1.N#CC1CN=N1
Product: C=C1NNC[C@@H]1C(=N)[C@H]1CN=N1
Barrier: 148 kJ/mol

Reactant: CC1=CCNN1.N#CC1CN=N1
Product: C=C1NNC[C@@H]1/N=C/[C@H]1CN=N1
Barrier: 178 kJ/mol

Reactant: CC1=CCNN1.N#CC1CN=N1
Product: C[C@@H]1NNC[C@H]1N=C=C1CN=N1
Barrier: 190 kJ/mol